Addition: 15 computed examples (electronic energies, gas phase; relative to separate molecules; closed-shell steps only; ±0.8 kcal/mol)

(reaction energy; kcal/mol)
CCCC(=O)Cl.NO → CCCC(O)(Cl)ON: -10
CCC1COP1.O=C1OCC1Cl → CC[C@H]1COP1O[C@H]1OC[C@H]1Cl: -19
NO.O=C(Cl)Cc1ccc(Cl)cc1 → ONC(O)(Cl)Cc1ccc(Cl)cc1: -12
C=C/C=C/OC.CCCC(=O)Cl → CC/C=C(/Cl)OCC/C=C/OC: +9
COc1ccc(CC(=O)Cl)cc1.[SiH4] → COC1=CC=C(CC(=O)Cl)CC1[SiH3]: 0
CO.N#CCCC(=O)Cl → COC(O)(Cl)CCC#N: -9
C/N=C/CON.FC1NC1=S → C=N[C@H](CON)[C@]1(S)N[C@H]1F: -24
C#N.NCCC(=O)Cl → N=CO/C(Cl)=C/CN: +14
C=CC=C.O=C(Cl)CO → C/C=C/COCC(=O)Cl: -13
C=CCCC(=O)Cl.O=CO → CC(CCC(=O)Cl)OC=O: -19
O=C(Cl)CF.c1c[nH]cn1 → O[C@](Cl)(CF)[C@H]1C=NC=N1: +4
C=C1CCPO1.O=C=C1OC1P → C=C1CCP(O/C=C2/OC2P)O1: -50
CN.O=C(Cl)COc1ccccc1 → CNC1C=CC=C(OCC(=O)Cl)C1: +14
CC(C)CC(=O)Cl.O → CC(C)CC(O)(O)Cl: -2
N#CCCC(=O)Cl.c1c[nH]cn1 → N#CC/C=C(\Cl)OC1CN=CN1: +22